Isomers, calculated energies in kcal/mol (gas phase, no zero-point energy; best shapes found)

CC(F)(F)N=C=C=CN  0.0
C=C(F)N=C=CC(N)F  3.1 ± 0.6
C/C(F)=N\C#CC(N)F  5.1 ± 0.6
CC(F)N=C=C=C(N)F  7.0 ± 0.6
C/C(F)=N\C1=[C-]C(F)[NH2+]1  53.5 ± 0.7

[NH2+]=N/C([O-])=C/Cl  0.0
NNC(Cl)=C=O  1.0 ± 2.1
N/[NH+]=C(\[O-])[C]Cl  36.8 ± 2.1